Computed reactions, easiest found (gas phase, no zero-point energy; reactants and products apart; from a machine-learned potential)

C=C/C=C/C=O.CCO
→ C=C/C=C/C(O)OCC: barrier 36.2 ± 0.4 kcal/mol, reaction energy -11.9 ± 0.4 kcal/mol
→ CCOCC/C=C/C=O: barrier 48.2 ± 0.4 kcal/mol, reaction energy -14.4 ± 0.4 kcal/mol
→ C=CC(CC=O)OCC: barrier 48.6 ± 0.4 kcal/mol, reaction energy -11.6 ± 0.4 kcal/mol
→ C/C=C\C(C=O)CCO: barrier 54.8 ± 2.0 kcal/mol, reaction energy -19.2 ± 0.4 kcal/mol
→ CC(/C=C/C=O)CCO: barrier 55.8 ± 2.0 kcal/mol, reaction energy -22.3 ± 0.4 kcal/mol
→ O=CC/C=C\CCCO: barrier 64.2 ± 0.4 kcal/mol, reaction energy -17.2 ± 0.4 kcal/mol
→ C/C=C/C(C=O)OCC: barrier 71.8 ± 0.4 kcal/mol, reaction energy -11.2 ± 0.4 kcal/mol
→ C=C[C@@H](CC=O)[C@H](C)O: barrier 79.9 ± 0.4 kcal/mol, reaction energy -21.0 ± 0.4 kcal/mol

* * *

C#CC/C=C/C=O.C=[O+][O-]
→ C#CC[C@@H]1OOC[C@H]1C=O: barrier -3.0 ± 0.4 kcal/mol, reaction energy -62.3 ± 0.4 kcal/mol
→ O=C/C=C/CC1=CCOO1: barrier 0.0 ± 0.4 kcal/mol, reaction energy -79.6 ± 0.4 kcal/mol
→ O=C/C=C/CC1=COOC1: barrier 2.6 ± 0.4 kcal/mol, reaction energy -77.6 ± 0.4 kcal/mol
→ C=O.O=C/C=C/CC1=CO1: barrier 12.5 ± 0.4 kcal/mol, reaction energy -44.1 ± 0.4 kcal/mol

* * *

C=[O+][O-].N#Cc1ccc(/C=C/C=O)cc1
→ N#Cc1ccc(/C=C/C2OCOO2)cc1: barrier -6.0 ± 1.1 kcal/mol, reaction energy -50.1 ± 1.1 kcal/mol
→ N#Cc1ccc([C@@H]2COO[C@H]2C=O)cc1: barrier -3.0 ± 1.1 kcal/mol, reaction energy -59.1 ± 1.1 kcal/mol
→ N#Cc1ccc(/C=C/C(=O)COO)cc1: barrier 19.0 ± 1.1 kcal/mol, reaction energy -56.1 ± 1.1 kcal/mol

* * *

C#CC/C=C\C=O.O=CO
→ C#CC/C=C\C(O)OC=O: barrier 11.5 ± 0.4 kcal/mol, reaction energy -9.4 ± 0.4 kcal/mol
→ C#CCC(CC=O)OC=O: barrier 29.4 ± 0.4 kcal/mol, reaction energy -16.7 ± 0.4 kcal/mol
→ O=C/C=C\C=C=CC(O)O: barrier 35.4 ± 0.4 kcal/mol, reaction energy -6.4 ± 0.4 kcal/mol
→ C#C/C=C/C(C=O)C(O)O: barrier 36.6 ± 0.4 kcal/mol, reaction energy -3.6 ± 0.4 kcal/mol
→ O=C/C=C\C/C=C/OC=O: barrier 37.3 ± 0.4 kcal/mol, reaction energy -27.2 ± 0.4 kcal/mol
→ C#CCCC(C=O)OC=O: barrier 41.9 ± 0.4 kcal/mol, reaction energy -15.0 ± 0.4 kcal/mol
→ C#CCC/C=C\OC(=O)O: barrier 46.4 ± 0.5 kcal/mol, reaction energy -23.1 ± 0.5 kcal/mol
→ C=C(C/C=C\C=O)OC=O: barrier 58.3 ± 0.4 kcal/mol, reaction energy -28.3 ± 0.4 kcal/mol

* * *

N#C/C=C\C=O.O=CO
→ N#C/C=C\C(O)OC=O: barrier 12.1 ± 0.6 kcal/mol, reaction energy -10.6 ± 0.6 kcal/mol
→ N=C(/C=C\C=O)OC=O: barrier 25.4 ± 0.6 kcal/mol, reaction energy 0.5 ± 0.6 kcal/mol
→ N#CC(/C=C\O)OC=O: barrier 33.9 ± 0.7 kcal/mol, reaction energy -1.7 ± 0.6 kcal/mol
→ N#CC(CC=O)OC=O: barrier 39.5 ± 0.6 kcal/mol, reaction energy -7.7 ± 0.6 kcal/mol
→ N#CCC(C=O)OC=O: barrier 59.3 ± 0.6 kcal/mol, reaction energy -12.0 ± 0.6 kcal/mol
→ N#CC(C=C=O)OCO: barrier 60.5 ± 0.7 kcal/mol, reaction energy 16.1 ± 0.6 kcal/mol

* * *

C=CC/C=C\C=O.O=CO
→ O=C/C=C\CCCOC=O: barrier 39.6 ± 0.4 kcal/mol, reaction energy -15.9 ± 0.4 kcal/mol
→ C=C/C=C/C(C=O)C(O)O: barrier 42.0 ± 0.4 kcal/mol, reaction energy -4.4 ± 0.4 kcal/mol
→ C=CCCC(C=O)OC=O: barrier 55.7 ± 0.4 kcal/mol, reaction energy -13.1 ± 0.4 kcal/mol

* * *

O=C/C=C/C(F)F.O=CO
→ O=COC(/C=C\O)C(F)F: barrier 29.3 ± 0.8 kcal/mol, reaction energy -5.3 ± 0.7 kcal/mol
→ O[C@@H]1OC=C[C@@H](C(F)F)O1: barrier 29.8 ± 0.7 kcal/mol, reaction energy -3.6 ± 0.7 kcal/mol
→ O=CCC(OC=O)C(F)F: barrier 34.2 ± 0.7 kcal/mol, reaction energy -12.9 ± 0.7 kcal/mol
→ O=COC(C=O)CC(F)F: barrier 39.5 ± 0.7 kcal/mol, reaction energy -13.9 ± 0.7 kcal/mol
→ O=C(O)C(/C=C\O)C(F)F: barrier 44.4 ± 0.7 kcal/mol, reaction energy -20.6 ± 0.7 kcal/mol
→ O=CC(C=C(F)F)C(O)O: barrier 50.8 ± 0.7 kcal/mol, reaction energy 2.9 ± 0.7 kcal/mol
→ O=C=CC(C(O)O)C(F)F: barrier 54.7 ± 0.7 kcal/mol, reaction energy -1.2 ± 0.7 kcal/mol

* * *

CC(C)(C)/C=C/C=O.O=CO
→ CC(C)(C)[C@@H]1C=CO[C@@H](O)O1: barrier 28.6 ± 0.4 kcal/mol, reaction energy -0.7 ± 0.4 kcal/mol
→ CC(C)(C)C(/C=C\O)C(=O)O: barrier 43.2 ± 0.4 kcal/mol, reaction energy -16.9 ± 0.5 kcal/mol
→ CC(C)(C)C/C=C\OC(=O)O: barrier 47.1 ± 0.5 kcal/mol, reaction energy -18.8 ± 0.5 kcal/mol
→ CC(C)(C)C(CC=O)OC=O: barrier 48.9 ± 0.4 kcal/mol, reaction energy -11.2 ± 0.4 kcal/mol
→ CC(C)(C)CC(C=O)OC=O: barrier 60.3 ± 0.5 kcal/mol, reaction energy -8.9 ± 0.4 kcal/mol